Calculated reactions, lowest barriers found (electronic energies, gas phase; products apart; ±0.02 eV)

reaction, barrier, reaction energy (eV)
C=CN(O)CC(C)=O>>C=C(C)OC/C=N/O  2.03  +0.19
C=CN(O)CC(C)=O>>C=C(C)OC/C=N\O  2.20  +0.16
C=CN(O)CC(C)=O>>CC1(O)CN=CCO1  2.30  -1.75
C=CN(O)CC(C)=O>>C=C/N=C/C(C)=O.O  2.58  -1.11
C=CN(O)CC(C)=O>>C=C1CN(O)CCO1  2.80  +0.16
C=CN(O)CC(C)=O>>C/C=[N+](O)/C=C(/C)[O-]  3.04  +0.58
C=CN(O)CC(C)=O>>C=C=NCC(C)=O.O  3.27  -0.68